Substituent effects on [R]CS(=O)(=O)Cl with vinyl alcohol, calculated (gas phase, no zero-point energy; relative to separate molecules; products in contact; lowest routes found; machine-learned potential, ±3 kJ/mol)

R = silyl: C=CO.O=S(=O)(Cl)C[SiH3] → O=CCS(=O)(=[OH+])C[SiH3].[Cl-]

barrier, reaction energy (kJ/mol)
silyl: 192, 76
H: 187, 92
isopropenyl: 202, 98
ethyl: 196, 90
carboxymethyl: 186, 90
oxiranyl: 189, 87